Calculated barriers (gas phase, no zero-point energy; closed-shell steps only; from a machine-learned potential, ±3 kJ/mol)

From CC(=O)NCC#CC1CC1

| product | barrier (kJ/mol) | kind |
|---|---|---|
| C=C=O.NCC#CC1CC1 | 316 | loss of ketene |
| CC(=O)N1C/C1=C\C1CC1 | 337 |  |
| C.O=C=NCC#CC1CC1 | 365 | loss of methane |